Computed reactions, easiest found (gas phase, no zero-point energy; products apart; closed-shell steps only; machine-learned potential)

{
 "reactant": "C=C1NCC(N)C1=S",
 "reactions_kcal_mol": [
  {
   "product": "C=C1NCC(=[NH2+])C1[S-]",
   "barrier": 33.6,
   "reaction_energy": 22.9,
   "error": 0.6,
   "type": "[1,2] hydrogen shift"
  },
  {
   "product": "C=C1[NH2+]CC(N)=C1[S-]",
   "barrier": 57.7,
   "reaction_energy": 27.2,
   "error": 0.6,
   "type": "hydrogen shift"
  },
  {
   "product": "CC1=NCC(N)C1=S",
   "barrier": 66.9,
   "reaction_energy": -7.3,
   "error": 0.6,
   "type": "[1,3] hydrogen shift"
  },
  {
   "product": "CC(=C=S)NCC=N",
   "barrier": 74.9,
   "reaction_energy": 26.7,
   "error": 0.6
  }
 ]
}

{
 "reactant": "CCCN(C)C(F)=S",
 "reactions_kcal_mol": [
  {
   "product": "C/N=C(\\F)S.C=CC",
   "barrier": 56.3,
   "reaction_energy": 32.2,
   "error": 0.6,
   "type": "loss of propene"
  },
  {
   "product": "C/N=C(/F)S.C=CC",
   "barrier": 61.2,
   "reaction_energy": 32.1,
   "error": 0.6,
   "type": "loss of propene"
  },
  {
   "product": "CN1CCCC1=S.F",
   "barrier": 77.0,
   "reaction_energy": -5.4,
   "error": 0.6,
   "type": "loss of hydrogen fluoride"
  },
  {
   "product": "CN1CCCC1(F)S",
   "barrier": 79.5,
   "reaction_energy": 1.6,
   "error": 0.6
  },
  {
   "product": "C=CC.CNC(F)=S",
   "barrier": 81.7,
   "reaction_energy": 19.3,
   "error": 0.6,
   "type": "loss of propene"
  },
  {
   "product": "CC/C=N\\C.FC=S",
   "barrier": 83.3,
   "reaction_energy": 38.6,
   "error": 0.6
  },
  {
   "product": "CCCF.CN=C=S",
   "barrier": 85.5,
   "reaction_energy": 14.6,
   "error": 0.6
  },
  {
   "product": "C=C.CN(C)C(F)=S",
   "barrier": 87.5,
   "reaction_energy": 28.1,
   "error": 2.1,
   "type": "loss of ethylene"
  }
 ]
}